Calculated reactions, lowest barriers found (electronic energies, gas phase; products apart; closed-shell steps only; machine-learned potential)

**N#CCc1cccc(/C=C\N)c1**

| product | barrier (kcal/mol) | reaction energy (kcal/mol) | kind |
|---|---|---|---|
| N#CCC1=CC=C/C(=C/C=N)C1 | 43.9 ± 0.8 | 26.8 ± 0.8 | [1,5] hydrogen shift |

* * *

**C=Cc1cccc(C(C)=O)c1**

| product | barrier (kcal/mol) | reaction energy (kcal/mol) | kind |
|---|---|---|---|
| C=Cc1cccc(C(=C)O)c1 | 67.0 ± 0.5 | 12.3 ± 0.5 | [1,3] hydrogen shift |

* * *

**CS(=O)c1cccc(/C=C/CCO)c1**

| product | barrier (kcal/mol) | reaction energy (kcal/mol) | kind |
|---|---|---|---|
| C=CCc1cccc(S(C)=O)c1.C=O | 48.4 ± 1.0 | 23.3 ± 1.0 | loss of formaldehyde |
| CSC1=CC(/C=C/CCO)=CC1C=O | 114.5 ± 1.1 | 10.3 ± 1.0 |  |

* * *

**CS(=O)c1cccc(/C=C/CCl)c1**

| product | barrier (kcal/mol) | reaction energy (kcal/mol) | kind |
|---|---|---|---|
| C[S+]1OC2C=CC1=C[C-]2/C=C/CCl | 85.5 ± 0.9 | 75.8 ± 1.0 | ring closure (ring of 6) |

* * *

**C=Cc1cccc(CCl)c1**

| product | barrier (kcal/mol) | reaction energy (kcal/mol) | kind |
|---|---|---|---|
| ClCC1=CC2=CCC2C=C1 | 60.5 ± 0.7 | 43.2 ± 0.7 | ring closure (ring of 4) |
| C=CC1=CC=C/C(=C\Cl)C1 | 87.8 ± 0.7 | 26.4 ± 0.7 | hydrogen shift |
| C=C[C@@]12C=C[C@H]3[C@@H]1[C@]32CCl | 94.5 ± 0.8 | 73.3 ± 0.7 |  |

* * *

**C=Cc1cccc(C#N)c1**

| product | barrier (kcal/mol) | reaction energy (kcal/mol) | kind |
|---|---|---|---|
| C=C[C@@]12C=C(C#N)[C@H]3[C@@H]1[C@H]32 | 97.7 ± 2.1 | 73.7 ± 0.7 |  |

* * *

**[SiH3]/C=C/c1ccccc1**

| product | barrier (kcal/mol) | reaction energy (kcal/mol) | kind |
|---|---|---|---|
| [SiH3][C@@H]1C=C2C=CC=C[C@H]21 | 62.4 ± 0.7 | 46.8 ± 0.7 | ring closure (ring of 4) |
| c1ccc(C2C[SiH2]2)cc1 | 74.6 ± 0.6 | 11.6 ± 0.6 |  |

* * *

**Nc1cccc(/C=C/[SiH3])c1**

| product | barrier (kcal/mol) | reaction energy (kcal/mol) | kind |
|---|---|---|---|
| Nc1cccc(C2C[SiH2]2)c1 | 74.7 ± 0.7 | 11.7 ± 0.7 |  |
| N=C1C=C(/C=C/[SiH3])C=CC1 | 81.4 ± 0.7 | 26.1 ± 0.7 | [1,3] hydrogen shift |